Loss of water: 20 computed examples (gas phase, electronic energies; products apart, ions in contact; closed-shell steps only; machine-learned potential)

reaction energy, barrier in kcal/mol
- OONC1CCNC1 → O.[O-]/[NH+]=C1/CCNC1: -43.2 ± 0.6, 15.9 ± 2.1
- CC/C(=N/CO)NO → C=N/C(CC)=N/O.O: 7.2 ± 0.6, 27.7 ± 0.6
- CC(O)/C(=C\O)CP → C/C=C(\C=O)CP.O: 5.1 ± 0.6, 36.9 ± 0.6
- C[C@H](Br)[C@H](F)/C(Cl)=C(\S)NO → C[C@H](Br)[C@H](F)[C@@]1(Cl)SC1=N.O: -20.7 ± 0.8, 37.1 ± 0.8
- C=C=CCC(C)(O)O → C=C=CCC(C)=O.O: 10.3 ± 0.3, 46.9 ± 0.3
- C[C@]1(O)NC(O)=C[C@H](O)O1 → CC1(O)NC(=O)C=CO1.O: -7.8 ± 0.7, 52.4 ± 0.7
- NCC(S)=C=C(O)F → NCC(=S)C#CF.O: 30.0 ± 0.6, 52.7 ± 0.6
- N#C/C=C(\[O-])O → N#CC#C[O-].O: 17.4 ± 0.4, 52.7 ± 0.4
- CC(C#N)N(C)O → C=NC(C)C#N.O: -21.2 ± 0.5, 61.0 ± 0.5
- CC1(C)CN(O)C1S → CC1(C)C=NC1S.O: -16.1 ± 0.6, 64.2 ± 0.6
- NCC(O)[SiH2]N → N/C=C/[SiH2]N.O: 0.7 ± 0.4, 66.5 ± 0.4
- CC(O)CC(C)(C)CCBr → C/C=C/C(C)(C)CCBr.O: 11.9 ± 0.7, 70.1 ± 0.7
- C=C=CCC(C)(O)O → C=C=CCC(=C)O.O: 21.5 ± 0.3, 71.1 ± 0.3
- COC(Cl)CCO → C=CC(Cl)OC.O: 15.1 ± 0.5, 71.4 ± 0.5
- OC1COCS1 → C1=CSCO1.O: 13.5 ± 0.4, 71.7 ± 0.4
- C[C@H]1ON(C)[C@H](C)[C@@]1(O)S → CC1=C(S)C(C)N(C)O1.O: 8.5 ± 0.7, 76.0 ± 0.7
- CC[C@H](C)[C@](C)(O)Cl → CC/C(C)=C(\C)Cl.O: 15.3 ± 0.6, 77.3 ± 0.6
- COCC(O)(CN)N=O → CO/C=C(\CN)N=O.O: 10.1 ± 0.7, 78.0 ± 0.6
- CNC(CO)COC → C=C(COC)NC.O: 5.8 ± 0.6, 79.2 ± 0.6
- C[SiH2]/C=C/N(O)C=O → C[SiH2]C=C=NC=O.O: -9.5 ± 0.6, 83.5 ± 0.6